Loss of water: 4 computed examples (electronic energies, gas phase; closed-shell steps only; machine-learned potential, ±0.6 kcal/mol)

(barrier; kcal/mol)
CNC1CCC=C1CO | C=C1C=CCC1NC.O | 88
N#C[C@H](S)[C@](O)(CO)ON | N#CC(S)/C(=C/O)ON.O | 81
CCC[C@H](O)C[C@H](C)N | CCC/C=C\C(C)N.O | 72
C=C(C)OC(O)(S)CC | C=C(C)OC(=S)CC.O | 38